Calculated reactions, lowest barriers found (gas phase, electronic energies; relative to separate molecules; products apart, ions in contact; closed-shell steps only; from a machine-learned potential)

{
 "reactant": "NC(=C=NO)C1=C(O)CC1",
 "reactions_kcal_mol": [
  {
   "product": "NC(/C=N/O)=C1\\CCC1=O",
   "reaction_energy": -37,
   "barrier": 6,
   "error": 1,
   "type": "[1,5] hydrogen shift"
  },
  {
   "product": "C=C(O)C(=C)C(N)=C=NO",
   "reaction_energy": -1,
   "barrier": 40,
   "error": 1,
   "type": "ring opening"
  },
  {
   "product": "N/C(=C\\N=O)C1=C(O)CC1",
   "reaction_energy": -14,
   "barrier": 42,
   "error": 1,
   "type": "[1,3] hydrogen shift"
  },
  {
   "product": "CCC(=C=O)C(N)=C=NO",
   "reaction_energy": -8,
   "barrier": 80,
   "error": 1
  }
 ]
}

---

{
 "reactant": "C=C=CN(C)S.CC(Cl)CS",
 "reactions_kcal_mol": [
  {
   "product": "C=C/C=[N+](/C)S.CC(Cl)C[S-]",
   "reaction_energy": 8,
   "barrier": 26,
   "error": 1,
   "type": "hydrogen transfer between molecules"
  }
 ]
}

---

{
 "reactant": "C=NNCCF.C[C@@H]1C[C@@H](F)S1",
 "reactions_kcal_mol": [
  {
   "product": "C=NN(CCF)[C@H](C)C[C@@H](F)S",
   "reaction_energy": -10,
   "barrier": 53,
   "error": 1
  }
 ]
}

---

{
 "reactant": "COCC1=NCCO1",
 "reactions_kcal_mol": [
  {
   "product": "C/C=N\\C(=O)COC",
   "reaction_energy": 1,
   "barrier": 68,
   "error": 1
  },
  {
   "product": "CO/C=C1/NCCO1",
   "reaction_energy": 17,
   "barrier": 75,
   "error": 1,
   "type": "[1,3] hydrogen shift"
  },
  {
   "product": "COC=C=NCCO",
   "reaction_energy": 34,
   "barrier": 83,
   "error": 1
  }
 ]
}

---

{
 "reactant": "c1csc(C2=NCCO2)c1",
 "reactions_kcal_mol": [
  {
   "product": "O=C(c1cccs1)N1CC1",
   "reaction_energy": 16,
   "barrier": 60,
   "error": 1,
   "type": "[1,3] shift of a group"
  },
  {
   "product": "C/C=N\\C(=O)c1cccs1",
   "reaction_energy": 0,
   "barrier": 67,
   "error": 1
  },
  {
   "product": "C1=CS/C(=C2/N=CCO2)C1",
   "reaction_energy": 25,
   "barrier": 100,
   "error": 1,
   "type": "[1,5] hydrogen shift"
  },
  {
   "product": "S/C=C\\C=C=C1N=CCO1",
   "reaction_energy": 60,
   "barrier": 111,
   "error": 1
  },
  {
   "product": "C=C=CC(=S)C1=NCCO1",
   "reaction_energy": 51,
   "barrier": 113,
   "error": 1
  },
  {
   "product": "S=CC=C=CC1=NCCO1",
   "reaction_energy": 48,
   "barrier": 113,
   "error": 1
  },
  {
   "product": "C1=CS/C(=C2/NCCO2)C=1",
   "reaction_energy": 71,
   "barrier": 132,
   "error": 1,
   "type": "[1,5] hydrogen shift"
  }
 ]
}

---

{
 "reactant": "ClC1=NCCO1",
 "reactions_kcal_mol": [
  {
   "product": "O=C(Cl)N1CC1",
   "reaction_energy": 9,
   "barrier": 56,
   "error": 1,
   "type": "[1,3] shift of a group"
  },
  {
   "product": "C/C=N\\C(=O)Cl",
   "reaction_energy": -7,
   "barrier": 63,
   "error": 1
  }
 ]
}

---

{
 "reactant": "O=C(O)C1=NCCO1",
 "reactions_kcal_mol": [
  {
   "product": "O=C([O-])C1=[NH+]CCO1",
   "reaction_energy": 17,
   "barrier": 22,
   "error": 1,
   "type": "[1,4] hydrogen shift"
  },
  {
   "product": "C/C=N\\C(=O)C(=O)O",
   "reaction_energy": 3,
   "barrier": 70,
   "error": 1
  },
  {
   "product": "[O-]/C(O)=C1/N=CC[OH+]1",
   "reaction_energy": 61,
   "barrier": 86,
   "error": 1,
   "type": "hydrogen shift"
  },
  {
   "product": "OC(O)=C1N=CCO1",
   "reaction_energy": 29,
   "barrier": 93,
   "error": 1,
   "type": "[1,5] hydrogen shift"
  }
 ]
}

---

{
 "reactant": "C1CC(C2=NCCO2)C1",
 "reactions_kcal_mol": [
  {
   "product": "C/C=N\\C(=O)C1CCC1",
   "reaction_energy": 2,
   "barrier": 69,
   "error": 1
  },
  {
   "product": "C1CC(=C2NCCO2)C1",
   "reaction_energy": 17,
   "barrier": 79,
   "error": 1,
   "type": "[1,3] hydrogen shift"
  },
  {
   "product": "OCCN=C=C1CCC1",
   "reaction_energy": 34,
   "barrier": 81,
   "error": 1
  }
 ]
}

---

{
 "reactant": "FC(F)(F)OC1=NCCO1",
 "reactions_kcal_mol": [
  {
   "product": "O=C(OC(F)(F)F)N1CC1",
   "reaction_energy": 11,
   "barrier": 57,
   "error": 1,
   "type": "[1,3] shift of a group"
  },
  {
   "product": "C/C=N\\C(=O)OC(F)(F)F",
   "reaction_energy": -8,
   "barrier": 63,
   "error": 1
  },
  {
   "product": "O=C1OCCN1C(F)(F)F",
   "reaction_energy": -20,
   "barrier": 71,
   "error": 1,
   "type": "[1,3] shift of a group"
  },
  {
   "product": "FC1=NCCO1.O=C(F)F",
   "reaction_energy": 10,
   "barrier": 75,
   "error": 1
  },
  {
   "product": "O=CC/N=C\\OC(F)(F)F",
   "reaction_energy": 10,
   "barrier": 99,
   "error": 1
  }
 ]
}

---

{
 "reactant": "Clc1ccc(C2=NCCO2)cc1",
 "reactions_kcal_mol": [
  {
   "product": "C/C=N\\C(=O)c1ccc(Cl)cc1",
   "reaction_energy": 1,
   "barrier": 68,
   "error": 1
  },
  {
   "product": "ClC1=C=CC(C2=NCCO2)=CC1",
   "reaction_energy": 75,
   "barrier": 113,
   "error": 1
  }
 ]
}

---

{
 "reactant": "O=C(O)CC1=NCCO1",
 "reactions_kcal_mol": [
  {
   "product": "C=C1NCCO1.O=C=O",
   "reaction_energy": 9,
   "barrier": 23,
   "error": 1,
   "type": "loss of carbon dioxide"
  },
  {
   "product": "O=C([O-])CC#[N+]CCO",
   "reaction_energy": 43,
   "barrier": 48,
   "error": 1
  },
  {
   "product": "O=C(O)/C=C1\\NCCO1",
   "reaction_energy": 0,
   "barrier": 64,
   "error": 1,
   "type": "[1,3] hydrogen shift"
  },
  {
   "product": "C/C=N\\C(=O)CC(=O)O",
   "reaction_energy": 3,
   "barrier": 70,
   "error": 1
  },
  {
   "product": "O=C(O)C=C=NCCO",
   "reaction_energy": 28,
   "barrier": 77,
   "error": 1
  },
  {
   "product": "O=C(O)CC(=O)N1CC1",
   "reaction_energy": 19,
   "barrier": 77,
   "error": 2,
   "type": "[1,3] shift of a group"
  },
  {
   "product": "CC1=NCCO1.O=C=O",
   "reaction_energy": -6,
   "barrier": 77,
   "error": 1,
   "type": "loss of carbon dioxide"
  }
 ]
}

---

{
 "reactant": "COC(=O)C1=NCCO1",
 "reactions_kcal_mol": [
  {
   "product": "COC(=O)C(=O)N1CC1",
   "reaction_energy": 17,
   "barrier": 61,
   "error": 1,
   "type": "[1,3] shift of a group"
  },
  {
   "product": "C/C=N\\C(=O)C(=O)OC",
   "reaction_energy": 0,
   "barrier": 68,
   "error": 1
  },
  {
   "product": "CO/C(O)=C1\\N=CCO1",
   "reaction_energy": 28,
   "barrier": 90,
   "error": 1,
   "type": "[1,5] hydrogen shift"
  },
  {
   "product": "COC(O)=C=NCC=O",
   "reaction_energy": 55,
   "barrier": 107,
   "error": 1
  }
 ]
}